Calculated relative energies of isomers, kJ/mol (gas phase, no zero-point energy; best shapes found; ±3 kJ/mol)

| isomer | energy |
|---|---|
| CBCCC(O)C(C)=O | 0 |
| CBCCC(=O)C(C)O | 2 |
| C=CC(O)(O)CCBC | 42 |
| CBCC[C@@]1(O)O[C@@H]1C | 81 |

| isomer | energy |
|---|---|
| CNC(=NC#N)NC | 0 |
| CNC(=N)N(C)C#N | 39 |
| C/N=C(\NC)NC#N | 62 |
| CN=C=NC(=N)NC | 69 |
| C/N=C(/N=C=N)NC | 78 |

| isomer | energy |
|---|---|
| C=CC1=CN=CNC1 | 0 |
| C=C=C1C=NCNC1 | 104 |
| C=CC12C=NCN1C2 | 107 |
| C=C=C(C=N)CN=C | 167 |

| isomer | energy |
|---|---|
| O=C(O)C1CN=NN1 | 0 |
| [N-]=[N+]=CC(N)C(=O)O | 32 |
| O=C([O-])C1C[NH+]=NN1 | 105 |
| OC(O)=C1CN=NN1 | 115 |
| OC1(O)C2CN=NN21 | 167 |

| isomer | energy |
|---|---|
| N[C@@H]1C=C([SiH3])CC[C@H]1CO | 0 |
| OC[C@@H]1CC[C@H]([SiH3])[C@H]2N[C@@H]12 | 86 |
| [NH3+][C@@H]1[C-]=C([SiH3])CC[C@H]1CO | 291 |

| isomer | energy |
|---|---|
| N/N=C(/S)CO | 0 |
| N=NC(S)CO | 26 |
| N=[NH+]C([S-])CO | 98 |

| isomer | energy |
|---|---|
| CS/N=C(\C)CCl | 0 |
| CS/N=C/C(C)Cl | 14 |
| CSN1[C@@H](C)[C@@H]1Cl | 101 |

| isomer | energy |
|---|---|
| CPO[C@@]1(Br)N[C@@H]2C[C@@H]2O1 | 0 |
| CPO/C(Br)=N/[C@@H]1C[C@@H]1O | 6 |
| CPOC(O)(Br)NC1C=C1 | 113 |

| isomer | energy |
|---|---|
| CCC(N)C#CN(C)N | 0 |
| CCC1N/C1=C/N(C)N | 13 |
| CCC(N)/C=[C-]/[N+](C)=N | 51 |

| isomer | energy |
|---|---|
| CN1CC(C(=O)CCl)C=N1 | 0 |
| C=NC/C=C(/CCl)OC=N | 39 |
| CN1CC=C(CCl)OC=N1 | 75 |
| C[N+]1=CC=C(CCl)OC[N-]1 | 104 |
| C=CC(CCl)O/C=N\N=C | 121 |
| CN1C=C[C@@]2(CCl)O[C@H]2N1 | 123 |
| C=C/C(=C/Cl)O/C=N\NC | 136 |
| CN(CC=C=CCl)/N=C\O | 157 |
| C=C[C@@]1(CCl)O[C@H]1/N=N/C | 160 |
| CN1CC=C(CCl)O[C]N1 | 221 |